Isomers, calculated energies in kcal/mol (electronic energies, gas phase; best shapes found; ±0.4 kcal/mol)

C=COC=C1CCCC1  0.0
C=CCC(=C)CCC=O  1.6
C=CCC(=C)COC=C  18.1